Lowest calculated barriers found (gas phase, electronic energies; products apart, ions in contact; closed-shell steps only; machine-learned potential)

C[C@H](O)O[C@@H](N)C(=N)C(=N)F

| product | barrier (kcal/mol) | reaction energy (kcal/mol) | kind |
|---|---|---|---|
| CC=O.N=C(F)C(=N)C(N)O | 49.9 ± 0.8 | 13.5 ± 0.8 | loss of acetaldehyde |
| CC(O)O.N=CC(=N)C(=N)F | 58.7 ± 0.8 | 16.6 ± 0.8 |  |
| CC(O)OC=N.N=C=C(N)F | 67.8 ± 0.8 | 40.2 ± 0.8 |  |

CCC1CCSC(CBr)=C1F

| product | barrier (kcal/mol) | reaction energy (kcal/mol) | kind |
|---|---|---|---|
| Br.C=C1SCCC(CC)=C1F | 47.1 ± 0.8 | 15.3 ± 0.8 | loss of hydrogen bromide |
| C=C.CC/C=C(/F)C(=S)CBr | 56.6 ± 0.8 | 45.4 ± 0.8 | retro-[4+2] cycloaddition |
| C=C.FC1=CCCSC1CBr | 62.9 ± 0.8 | 28.9 ± 0.8 | loss of ethylene |
| C=C[C@H](CC)[C@@H](F)C(=S)CBr | 76.0 ± 0.8 | 21.9 ± 0.8 |  |
| CCC1=C=C(CBr)SCC1.F | 82.7 ± 0.8 | 44.2 ± 0.8 | loss of hydrogen fluoride |
| CCC1CC[SH+]/C(=C\Br)[C-]1F | 83.8 ± 0.8 | 79.8 ± 0.8 | [1,3] hydrogen shift |
| C=CSC(CBr)/C(F)=C/CC | 84.5 ± 0.8 | 22.7 ± 0.8 |  |

COC[O+](C)CCN

| product | barrier (kcal/mol) | reaction energy (kcal/mol) | kind |
|---|---|---|---|
| C1C[NH2+]1.COCOC | 17.2 ± 0.6 | 4.3 ± 0.6 |  |
| CC=[NH2+].COCOC | 36.5 ± 0.6 | -21.1 ± 0.6 |  |
| C.COCOCC=[NH2+] | 55.1 ± 0.6 | -14.8 ± 0.6 | loss of methane |
| C=O.C[O+](C)CCN | 58.4 ± 0.6 | 4.5 ± 0.6 | loss of formaldehyde |
| C.C/[O+]=C\OCCN | 74.3 ± 0.6 | -14.1 ± 0.6 | loss of methane |
| CO.NCC[O+]1CC1 | 106.0 ± 0.6 | 19.8 ± 0.6 | loss of methanol |

CCC=C=C1COCO1

| product | barrier (kcal/mol) | reaction energy (kcal/mol) | kind |
|---|---|---|---|
| C=O.CC/C=C1\CC1=O | 57.3 ± 0.4 | 27.8 ± 0.4 | loss of formaldehyde |
| C=C(/C=C/CC)OC=O | 69.6 ± 0.4 | -31.8 ± 0.4 |  |
| C=C(/C=C\CC)OC=O | 70.0 ± 2.0 | -29.3 ± 0.4 |  |
| C/C=C/C#CCOCO | 71.4 ± 0.4 | 5.7 ± 0.4 |  |
| CCC=C=C(C=O)OC | 90.7 ± 2.1 | 0.2 ± 0.4 |  |

C/C=C1\CNP1ON

| product | barrier (kcal/mol) | reaction energy (kcal/mol) | kind |
|---|---|---|---|
| CCC1=P(O[NH-])=[NH+]C1 | 56.8 ± 2.1 | 53.2 ± 2.1 | [1,5] hydrogen shift |
| CCC1=PNC1.N=O | 60.7 ± 0.6 | 47.9 ± 2.1 |  |
| C/C=C(\C=N)PON | 70.3 ± 0.6 | 9.6 ± 0.6 |  |
| C=C/C(CN)=P/ON | 74.2 ± 0.6 | 12.5 ± 0.6 |  |
| CCC12CN1P2ON | 90.4 ± 0.6 | 19.9 ± 0.6 |  |

ON1NC1=S

| product | barrier (kcal/mol) | reaction energy (kcal/mol) | kind |
|---|---|---|---|
| N=C(S)N=O | 4.8 ± 0.4 | -27.8 ± 0.4 |  |
| N=C1SN1O | 10.8 ± 2.0 | -16.3 ± 0.4 | [1,3] shift of a group |
| O.S=C1N=N1 | 40.4 ± 0.3 | -18.5 ± 0.3 | loss of water |